Calculated reactions and barriers (gas phase, no zero-point energy; reactants and products apart; closed-shell steps only)

C/C=C/[CH:2](C#[CH:1])[CH2:3][OH:4]>>C/C=C/[CH:2]=C=[CH2:1].[CH2:3]=[O:4]
broken C2–C3, O4–H5; formed C1–H5
energy change 0.67 ± 0.01 eV, barrier 1.90 ± 0.01 eV

C#CC(C[OH:3])/[CH:1]=[CH:2]/C>>C#C[C@@H]1C[O:3][C@H:1]1[CH2:2]C
broken O3–H4; formed C1–O3, C2–H4
energy change 0.35 ± 0.01 eV, barrier 3.14 ± 0.01 eV

C/C=C/C(C[OH:3])[C:2]#[CH:1]>>C/C=C/C1C[O:3][C:2]1=[CH2:1]
broken O3–H4; formed C1–H4, C2–O3
energy change -0.35 ± 0.01 eV, barrier 3.44 ± 0.02 eV

---

CC/C(=C/C(=[NH:1])[OH:2])SC>>CC/C(=C/C([NH2:1])=[O:2])SC
broken O2–H3; formed N1–H3
energy change -0.46 ± 0.03 eV, barrier 1.63 ± 0.03 eV

CC/C(=C/[C:1](=[NH:2])[OH:3])SC>>CC/C(=C/[C:1]#[N:2])SC.[OH2:3]
broken C1–O3, N2–H4; formed O3–H4
energy change 0.29 ± 0.03 eV, barrier 2.86 ± 0.03 eV

CC/[C:1](=C/C(=N)O)[S:2][CH3:3]>>CC/[CH:1]=C/C(=N)O.[S:2]=[CH2:3]
broken C1–S2, C3–H4; formed C1–H4
energy change 1.13 ± 0.03 eV, barrier 3.56 ± 0.09 eV

---

C[C@@H](O)CN[C@H]1[CH2:1][C@@H:2]1[NH2:3]>>C[C@@H](O)CN[C@@H]([CH3:1])[CH:2]=[NH:3]
broken C1–C2, N3–H4; formed C1–H4
energy change -0.59 ± 0.03 eV, barrier 2.64 ± 0.03 eV

C[C@@H](O)CN[C@H:1]1[CH2:2][C@@H:3]1N>>CC(O)CN[CH2:1]/[CH:2]=[CH:3]/N
broken C1–C3, C2–H4; formed C1–H4
energy change -0.40 ± 0.03 eV, barrier 2.96 ± 0.03 eV

C[C@@H:1](O)C[NH:2][C@H]1C[C@@H]1N>>C[C-:1](O)C[NH2+:2][C@H]1C[C@@H]1N
broken C1–H3; formed N2–H3
energy change 3.01 ± 0.03 eV, barrier 3.21 ± 0.03 eV

C[C@@H](O)CN[C@@H]1[C@@H]([NH2:2])[CH2:1]1>>C[C@@H](O)CN[C@@H]1[C@@H]([NH3+:2])[CH-:1]1
broken C1–H3; formed N2–H3
energy change 2.92 ± 0.03 eV, barrier 3.23 ± 0.03 eV

N[C@H]1C[C@@H]1NC[C@@H:2]([CH3:1])[OH:3]>>N[C@H]1C[C@@H]1NC[CH:2]=[O:3].[CH4:1]
broken C1–C2, O3–H4; formed C1–H4
energy change 0.58 ± 0.03 eV, barrier 3.85 ± 0.03 eV

---

C(#[CH:3])[CH:4]1NS1.OC1SC[C:2]1=[O:1]>>O[C@H]1SC[C@:2]1([OH:1])[CH:3]=C=[C:4]1NS1
broken C4–H5; formed O1–H5, C2–C3
energy change -0.34 ± 0.03 eV, barrier 1.45 ± 0.03 eV

C(#[CH:3])[CH:4]1NS1.OC1SC[C:2]1=[O:1]>>O[C@H]1SC[C@@:2]1([OH:1])[CH:3]=C=[C:4]1NS1
broken C4–H5; formed O1–H5, C2–C3
energy change -0.34 ± 0.03 eV, barrier 1.52 ± 0.03 eV

N1SC1[C:4]#[CH:3].O[CH:2]1SCC1=[O:1]>>O[C:2]1=C([O:1][C:4](C2NS2)=[CH2:3])CS1
broken C2–H5; formed O1–C4, H5–C3
energy change -0.86 ± 0.03 eV, barrier 1.82 ± 0.03 eV

N1SC1[C:3]#[CH:2].O=C1CSC1[OH:1]>>O=C1CS[C@@H]1[O:1]/[CH:2]=[CH:3]/[C@@H]1NS1
broken O1–H4; formed O1–C2, H4–C3
energy change -1.35 ± 0.03 eV, barrier 2.34 ± 0.03 eV

N1SC1[C:3]#[CH:2].O=C1CSC1[OH:1]>>O=C1CS[C@H]1[O:1]/[CH:2]=[CH:3]/[C@@H]1NS1
broken O1–H4; formed O1–C2, H4–C3
energy change -1.26 ± 0.03 eV, barrier 2.36 ± 0.03 eV

N1SC1[C:3]#[CH:2].O=C1CSC1[OH:1]>>O=C1CS[C@H]1[O:1][C:3]([C@@H]1NS1)=[CH2:2]
broken O1–H4; formed O1–C3, H4–C2
energy change -1.40 ± 0.03 eV, barrier 2.36 ± 0.03 eV